Computed reactions, easiest found (gas phase, no zero-point energy; products apart; closed-shell steps only; machine-learned potential)

**C=C(N)C#CC(=C)OC**
* C=C=C=CC(=C)N.C=O, Ea = 228 ± 3 kJ/mol   ΔE 78 ± 3 kJ/mol  (loss of formaldehyde)
* C=C(C#CC(C)=N)OC, Ea = 274 ± 3 kJ/mol   ΔE -15 ± 3 kJ/mol  ([1,3] hydrogen shift)
* COC1=C=C=C(N)CC1, Ea = 312 ± 9 kJ/mol   ΔE 125 ± 3 kJ/mol  (ring closure (ring of 6))
* COC(C)=C=C1C=C1N, Ea = 331 ± 3 kJ/mol   ΔE 131 ± 3 kJ/mol
* C#CC(=C)OC.C=C=N, Ea = 409 ± 3 kJ/mol   ΔE 139 ± 3 kJ/mol

* * *

**C=C=C1OCOCSC1=O**
* C=CC(=C=O)OCOC=S, Ea = 230 ± 3 kJ/mol   ΔE 27 ± 3 kJ/mol
* CC#CC(=O)SCOC=O, Ea = 237 ± 3 kJ/mol   ΔE -86 ± 3 kJ/mol
* C=C1COCSC(=O)C1=O, Ea = 270 ± 3 kJ/mol   ΔE -99 ± 3 kJ/mol  ([1,3] shift of a group)
* C#CC(=C=O)OCOCS, Ea = 273 ± 3 kJ/mol   ΔE 139 ± 3 kJ/mol
* C=C=C(C=O)OCOC=S, Ea = 302 ± 3 kJ/mol   ΔE 47 ± 3 kJ/mol
* C=C=C=C(O)SCOC=O, Ea = 332 ± 3 kJ/mol   ΔE 15 ± 3 kJ/mol